Computed activation energies (gas phase, no zero-point energy; relative to separate molecules; closed-shell steps only)

From C[C@H]1[C@@H](C)OBO[C@H]1O

| product | barrier (eV) | kind |
|---|---|---|
| C[C@@H](OBO)[C@H](C)C=O | 1.76 ± 0.03 |  |
| BO[C@@H](O)[C@@H](C)C(C)=O | 2.79 ± 0.03 |  |
| C=C[C@H](C)[C@H](O)OBO | 2.93 ± 0.03 |  |
| C/C(=C/O)C(C)OBO | 3.47 ± 0.03 |  |
| C[C@@H](OB=O)[C@H](C)CO | 3.66 ± 0.03 |  |
| CCC(C)OBOC=O | 3.85 ± 0.03 |  |

* * *

From C=C(CC)/C(C)=C1/NO1

| product | barrier (eV) | kind |
|---|---|---|
| C=C(CC)C1(C)NC1=O | 0.49 ± 0.09 | [1,3] shift of a group |
| C=C(CC)C1(C)N=C1O | 2.22 ± 0.09 |  |
| C=C(CC)[C@]1(C)[C@@H]2ON21 | 2.88 ± 0.03 |  |

* * *

From C#C/C(=N/C)OCC(C)F

| product | barrier (eV) | kind |
|---|---|---|
| C=C=C=NC.CC(F)C=O | 2.27 ± 0.03 |  |
| C#CC(=O)NC.C=C(C)F | 2.49 ± 0.03 |  |
| C#C/C(=N/C)OCC=C.F | 2.74 ± 0.03 | loss of hydrogen fluoride |
| C#C/C(=N/C)O/C=C/C.F | 2.81 ± 0.03 | loss of hydrogen fluoride |
| C#CC(=O)N=C.CC(C)F | 3.18 ± 0.03 |  |
| C#C/C=N/C.CC(F)C=O | 3.70 ± 0.03 |  |
| CNC1=C=CCC(F)CO1 | 3.77 ± 0.03 |  |

* * *

From BrCC1CP1.C#CCSC#N

| product | barrier (eV) | kind |
|---|---|---|
| C=C(CSC#N)P1CC1CBr | 2.07 ± 0.04 | addition |
| N#C[S+]1C[C-]1CC1PC1CBr | 3.41 ± 0.09 |  |

* * *

From CC(C)C(Cl)CCF

| product | barrier (eV) | kind |
|---|---|---|
| CC(C)/C=C/CF.Cl | 2.47 ± 0.02 | loss of hydrogen chloride |
| CC(C)=CCCF.Cl | 2.54 ± 0.02 | loss of hydrogen chloride |
| C=CC(Cl)C(C)C.F | 2.81 ± 0.02 | loss of hydrogen fluoride |

* * *

From CCB1CCCS1

| product | barrier (eV) | kind |
|---|---|---|
| CC[BH-]1CCC=[S+]1 | 2.86 ± 0.02 | hydrogen shift |
| C/C=B\SCCC | 3.12 ± 0.02 |  |
| C=CCB(S)CC | 3.46 ± 0.02 |  |